Loss of acetylene, calculated barrier (gas phase, electronic energies; closed-shell steps only; from a machine-learned potential, ±0.6 kcal/mol)

barrier in kcal/mol
C#C[C@](C)(NC)[C@](N)(S)ON → C#C.C=C(NC)C(N)(S)ON: 58.1
C#CC(O)(CC)SN → C#C.CCC(=O)SN: 67.6
C=CC/C(=N\S)OC → C#C.C=C(NS)OC: 81.6
C=CSC(F)F → C#C.FC(F)S: 89.5